Loss of hydrogen chloride, calculated (gas phase, no zero-point energy; products apart; closed-shell steps only; from a machine-learned potential, ±2 kJ/mol)

reaction energy in kJ/mol
CCC(Cl)CCBr → C/C=C\CCBr.Cl: 86
O=C[C@@H]1C(=S)OC[C@H]1Cl → Cl.O=CC1C=COC1=S: 73
C/C(S)=C(/C(=O)Cl)P(C)CO → CC(=S)C(=C=O)P(C)CO.Cl: 62
ClC1(Br)CCNC1 → BrC1=CNCC1.Cl: 61
CC[C@@H](C)/C=C(\Cl)[C@H](C)Cl → C/C=C(Cl)/C=C(\C)CC.Cl: 67
C=C=C/C(C)=C/CCl → C=C=CC(=C)C=C.Cl: 81